Calculated reactions, lowest barriers found (gas phase, electronic energies; reactants and products apart; closed-shell steps only)

# C=CC(=C)C.OCCC1CO1

| product | barrier (kcal/mol) | reaction energy (kcal/mol) | kind |
|---|---|---|---|
| C=C(C)[C@H](C)[C@H](CO)[C@@H]1CO1 | 57.5 ± 2.1 | -18.7 ± 0.5 | addition |
| CC(C)=CC[C@H]1O[C@@H]1CCO | 58.6 ± 0.4 | -25.3 ± 0.4 | addition |
| C=C(C)CCOCCC1CO1 | 59.4 ± 0.5 | -9.8 ± 0.5 | addition |
| CC(C)=CCOCCC1CO1 | 71.1 ± 0.5 | -10.7 ± 0.4 | addition |

* * *

# C=CC(=C)C.CC(=O)OC1CO1

| product | barrier (kcal/mol) | reaction energy (kcal/mol) | kind |
|---|---|---|---|
| C=CC(C)(C)OC(=C)OC1CO1 | 44.5 ± 0.5 | 15.3 ± 0.5 | addition |
| C=C(O[C@H]1CO1)O[C@H](C)C(=C)C | 46.3 ± 0.5 | 12.4 ± 0.5 | addition |
| CC(=O)OC1CCC(C)=CCO1 | 53.7 ± 0.5 | -46.9 ± 0.5 |  |
| CC(=O)OC1(CC=C(C)C)CO1 | 55.4 ± 0.5 | -25.4 ± 0.5 | addition |
| C=C(C)[C@H]1CC[C@@H](OC(C)=O)O1 | 58.4 ± 2.1 | -49.6 ± 0.5 |  |
| C/C=C(/C)CC1(OC(C)=O)CO1 | 61.3 ± 2.1 | -26.6 ± 0.5 | addition |
| C=CC(C)(C)[C@H]1O[C@@H]1OC(C)=O | 63.1 ± 2.1 | -23.3 ± 0.5 | addition |

* * *

# C1CO1.CS

| product | barrier (kcal/mol) | reaction energy (kcal/mol) | kind |
|---|---|---|---|
| CSCCO | 49.5 ± 0.4 | -37.8 ± 0.3 |  |
| COCSC | 77.5 ± 0.4 | -27.6 ± 0.3 |  |

* * *

# CS.FC(F)(F)C1CO1

| product | barrier (kcal/mol) | reaction energy (kcal/mol) | kind |
|---|---|---|---|
| CSCC(O)C(F)(F)F | 50.1 ± 0.7 | -37.7 ± 0.6 |  |

* * *

# COC1CO1.CS

| product | barrier (kcal/mol) | reaction energy (kcal/mol) | kind |
|---|---|---|---|
| COC(O)CSC | 48.7 ± 0.5 | -39.5 ± 0.5 |  |
| CO.CSC1CO1 | 69.2 ± 0.5 | -1.8 ± 0.5 |  |

* * *

# CC1CO1.CS

| product | barrier (kcal/mol) | reaction energy (kcal/mol) | kind |
|---|---|---|---|
| CSCC(C)O | 50.5 ± 0.5 | -37.5 ± 0.4 |  |
| CCOCSC | 76.9 ± 0.4 | -24.0 ± 0.4 |  |